Computed reactions, easiest found (electronic energies, gas phase; products apart)

C#COC1CCS1
- C1=CSC1.C=C=O: barrier 29.3 ± 0.5 kcal/mol, energy change -13.6 ± 0.5 kcal/mol
- O=C=CC1CCS1: barrier 46.0 ± 0.5 kcal/mol, energy change -39.4 ± 0.5 kcal/mol
- C#COC=S.C=C: barrier 60.5 ± 2.1 kcal/mol, energy change 23.5 ± 0.5 kcal/mol
C/N=C(/CS)C1=CCCC1
- C/[NH+]=C(/C[S-])C1=CCCC1: barrier 12.0 ± 0.7 kcal/mol, energy change 11.5 ± 0.7 kcal/mol
- C=NC(CS)=C1CCCC1: barrier 36.1 ± 0.8 kcal/mol, energy change 3.4 ± 0.7 kcal/mol
- C/N=C1/CSC12CCCC2: barrier 52.0 ± 2.1 kcal/mol, energy change -1.4 ± 0.7 kcal/mol
- C/N=C1/CS[C@H]2CCC[C@H]12: barrier 60.7 ± 0.7 kcal/mol, energy change -7.4 ± 0.7 kcal/mol
- C=N[C@]1(CS)[C@H]2CCC[C@H]21: barrier 62.1 ± 2.1 kcal/mol, energy change 13.5 ± 0.7 kcal/mol
- C=NC(=C=CCCC)CS: barrier 88.2 ± 0.7 kcal/mol, energy change 31.6 ± 0.7 kcal/mol
C[C@H]1N2N(C)C[C@]12C
- C=NC[C@@]1(C)N[C@@H]1C: barrier 40.0 ± 2.1 kcal/mol, energy change -26.9 ± 0.6 kcal/mol
- C=CC1(C)CN(C)N1: barrier 64.8 ± 0.6 kcal/mol, energy change -5.8 ± 0.6 kcal/mol